Lowest calculated barriers found (gas phase, electronic energies; products apart)

C=NC(C)OCF
- C/C=N/C.O=CF: Ea = 40.5 ± 0.5 kcal/mol, energy change -2.6 ± 0.5 kcal/mol
- C/C=N/CF.C=O: Ea = 50.3 ± 0.5 kcal/mol, energy change +14.0 ± 0.5 kcal/mol
- C=NC(C)F.C=O: Ea = 56.0 ± 0.5 kcal/mol, energy change +14.6 ± 0.5 kcal/mol
OC1(CCl)CO1
- O=C(CO)CCl: Ea = 40.8 ± 0.4 kcal/mol, energy change -17.6 ± 0.4 kcal/mol
- O=CC(O)CCl: Ea = 47.6 ± 0.4 kcal/mol, energy change -16.1 ± 0.4 kcal/mol
- OC/C(O)=C\Cl: Ea = 59.9 ± 0.4 kcal/mol, energy change -6.7 ± 0.4 kcal/mol
- OC1(Cl)COC1: Ea = 60.1 ± 0.4 kcal/mol, energy change +4.2 ± 0.4 kcal/mol
- [CH2-]/[O+]=C(\O)CCl: Ea = 63.8 ± 2.0 kcal/mol, energy change +44.0 ± 0.4 kcal/mol
- COC(=O)CCl: Ea = 66.6 ± 0.4 kcal/mol, energy change -25.8 ± 0.4 kcal/mol
O=C=C(Cl)/N=C1/C(=O)NC1O
- O=C1NC=C1/N=C(/Cl)C(=O)O: Ea = 30.4 ± 0.9 kcal/mol, energy change -10.2 ± 0.8 kcal/mol